Computed reactions and their energies (gas phase, electronic energies; machine-learned potential, ±2 kJ/mol)

C=C(N)/C(O)=N\C

| product | reaction energy (kJ/mol) | kind |
|---|---|---|
| C=N/C(O)=C(\C)N | 23 | [1,5] hydrogen shift |